[R]CN=C=N with hydrogen cyanide (addition): computed barriers against R (gas phase, electronic energies; relative to separate molecules; lowest routes found; ±0.6 kcal/mol)

R = trimethylsilyl: C#N.C[Si](C)(C)CN=C=N → C=NN(C#N)C[Si](C)(C)C

barrier, reaction energy (kcal/mol)
dimethylphosphino: 49.3, 11.1
H: 48.0, 10.3
dihydroxyboryl: 50.8, 14.1
trifluoromethyl: 49.1, 12.1
trimethylsilyl: 50.0, 11.2
propynyl: 49.6, 10.8
fluoro: 47.8, 10.1
fluoromethyl: 50.1, 12.2